Calculated relative energies of isomers, eV (gas phase, electronic energies; best shapes found; from a machine-learned potential, ±0.03 eV)

isomer,energy
O=CC1=C(Br)C(=O)BS1,0.00
O=CC1=C(Br)S[BH-]1C#[O+],0.14
O=C=CC1(Br)SBC1=O,0.68
O=CC12[BH-]3C(=O)C1(Br)[S+]32,1.51
O=C1[BH-]2OC=C3[S+]2C13Br,2.10

isomer,energy
CCC1(C)NC(=O)CC1=O,0.00
C=C1OC(=O)NC1(C)CC,0.35
CCC1(O)CC(=O)N=C1C,0.66
C=C(O)C(C)(CC)N=C=O,1.04
CC/C(C)=C(/O)COC#N,2.26